Computed reactions, easiest found (gas phase, no zero-point energy; reactants and products apart; closed-shell steps only; ±3 kJ/mol)

product, barrier, reaction energy (kJ/mol)

Reactions of CO/C=C/CO.C[SiH](C)C
C=CCO.CO[Si](C)(C)C	239	-149
COCC(CO)[Si](C)(C)C	250	-109  (addition)